Calculated barriers (gas phase, electronic energies; closed-shell steps only)

Reactant: C#CC(C)(/C=C/C)/N=C(/C)F
Product: C=C[C@@H]1C(=C)[C@]1(C)/N=C(/C)F
Barrier: 53.0 ± 0.8 kcal/mol

Reactant: C#CC(C)(/C=C/C)/N=C(/C)F
Product: C=C(F)N1C(=C)C1(C)/C=C/C
Barrier: 55.1 ± 0.8 kcal/mol

Reactant: C#CC(C)(/C=C/C)/N=C(/C)F
Product: C#CC(C)(/C=C/C)N=C=C.F
Barrier: 55.6 ± 0.8 kcal/mol

Reactant: C#CC(C)(/C=C/C)/N=C(/C)F
Product: C#CC.C=C=C(C)/N=C(/C)F
Barrier: 66.7 ± 0.8 kcal/mol

Reactant: C#CC(C)(/C=C/C)/N=C(/C)F
Product: C#CC(C)(/C=C/C)NC(=C)F
Barrier: 69.3 ± 0.8 kcal/mol

Reactant: C#CC(C)(/C=C/C)/N=C(/C)F
Product: C/C=C/C1=CC1(C)/N=C(/C)F
Barrier: 69.8 ± 2.2 kcal/mol

Reactant: C#CC(C)(/C=C/C)/N=C(/C)F
Product: C#C/C(C)=N/C(C)F.C#CC
Barrier: 72.6 ± 0.8 kcal/mol

Reactant: C#CC(C)(/C=C/C)/N=C(/C)F
Product: C#C/C(C)=C\C=C.CC(=N)F
Barrier: 80.3 ± 0.8 kcal/mol

Reactant: CCC(=O)CC(C)=N
Product: C=C(O)CC.CC#N
Barrier: 39.5 ± 0.6 kcal/mol

Reactant: CCC(=O)CC(C)=N
Product: CC/C(O)=C/C(C)=N
Barrier: 66.3 ± 0.6 kcal/mol

Reactant: CCC(=O)CC(C)=N
Product: C=C1CC(O)(CC)N1
Barrier: 67.3 ± 0.6 kcal/mol

Reactant: CCC(=O)CC(C)=N
Product: C=C(N)CC(=O)CC
Barrier: 67.8 ± 0.6 kcal/mol

Reactant: CCC(=O)CC(C)=N
Product: C/C=C(/O)CC(C)=N
Barrier: 71.8 ± 0.6 kcal/mol

Reactant: CCC(=O)CC(C)=N
Product: CC.CC(=N)C=C=O
Barrier: 86.9 ± 0.6 kcal/mol

Reactant: CCC(=O)CC(C)=N
Product: C.CCC(=O)CC#N
Barrier: 100.8 ± 0.6 kcal/mol

Reactant: O=C/N=C1\CCC1CO
Product: O/C=N\[C@@]12CC[C@@H]1[C@@H]2O
Barrier: 50.9 ± 0.6 kcal/mol

Reactant: O=C/N=C1\CCC1CO
Product: C=O.O=CN=C1CCC1
Barrier: 93.6 ± 0.6 kcal/mol

Reactant: C=CCO/N=C/C
Product: C=CCC(C)N=O
Barrier: 38.6 ± 0.5 kcal/mol

Reactant: C=CCO/N=C/C
Product: C=CN1CCCO1
Barrier: 82.6 ± 0.5 kcal/mol

Reactant: COC([O-])(O)/C=C/C(C)C
Product: C=CC(C)C.COC(=O)[O-]
Barrier: 35.7 ± 0.4 kcal/mol

Reactant: CC/C(C#C/C(O)=C/O)=N/O
Product: CC/C(C=C=C(O)C=O)=N/O
Barrier: 71.5 ± 0.8 kcal/mol

Reactant: C=C(S)C(O)S
Product: C=C(S)C=S.O
Barrier: 37.5 ± 0.4 kcal/mol

Reactant: C=C(S)C(O)S
Product: C[C@@]1(S)S[C@@H]1O
Barrier: 41.2 ± 0.5 kcal/mol

Reactant: C=C(S)C(O)S
Product: C=C(S)C=O.S
Barrier: 45.3 ± 0.4 kcal/mol

Reactant: C=C(S)C(O)S
Product: O/C=C(\S)CS
Barrier: 47.2 ± 0.5 kcal/mol

Reactant: C=C(S)C(O)S
Product: CC(=S)C(O)S
Barrier: 57.3 ± 0.4 kcal/mol

Reactant: CC#CC=C1CCCC1
Product: CC=C=CC1=CCCC1
Barrier: 50.8 ± 0.4 kcal/mol

Reactant: CC#CC=C1CCCC1
Product: CC#C[C@H]1[C@H]2CCC[C@@H]12
Barrier: 68.2 ± 2.0 kcal/mol

Reactant: CC#CC=C1CCCC1
Product: CC=C=C[C@@]12CC[C@@H]1C2
Barrier: 77.1 ± 0.4 kcal/mol